Calculated start, saddle point and product (electronic energies, gas phase; from a machine-learned potential, ±0.7 kcal/mol)

C[Se](=O)CCC(F)(F)F → C=CC(F)(F)F.C[Se]O

16
reactant, positions in Å
C -0.1 0.3 -0.8
C -0.3 -1.0 -0.0
Se 1.2 -1.2 1.2
C 0.7 0.2 2.4
O 2.5 -0.6 0.4
C -1.0 0.3 -2.0
F -0.9 1.5 -2.6
F -2.2 0.1 -1.8
F -0.5 -0.6 -2.9
H 0.9 0.5 -1.0
H -0.5 1.2 -0.2
H -1.2 -1.1 0.5
H -0.2 -1.8 -0.7
H 0.7 1.2 1.8
H 1.4 0.3 3.2
H -0.3 0.0 2.8

16
transition state, 23.8 kcal/mol above the reactant
C -0.5 0.5 -0.8
C -0.9 -0.6 0.1
Se 1.2 -1.1 1.0
C 0.9 -0.1 2.6
O 1.9 0.0 -0.0
C -0.6 0.2 -2.3
F 0.0 1.1 -3.0
F -1.9 0.2 -2.7
F -0.1 -1.0 -2.6
H 0.9 0.5 -0.6
H -0.8 1.5 -0.6
H -1.4 -0.3 1.0
H -1.1 -1.5 -0.3
H 0.4 0.8 2.3
H 1.9 0.1 3.1
H 0.2 -0.7 3.2

16
product, +2.7 kcal/mol relative to the reactant
C -1.2 0.6 -1.1
C -1.4 -0.4 -0.2
Se 1.7 -1.4 1.3
C 1.4 -0.3 2.9
O 2.0 -0.0 0.2
C -0.9 0.3 -2.5
F 0.2 0.9 -2.9
F -1.9 0.9 -3.3
F -0.8 -1.0 -2.8
H 1.1 0.2 -0.2
H -1.3 1.6 -0.8
H -1.6 -0.2 0.8
H -1.3 -1.5 -0.5
H 0.5 0.3 2.8
H 2.3 0.3 3.1
H 1.3 -1.0 3.7

Bond lengths, start to saddle to product (Å; atoms in order): C1–H10 1.09, 1.43, 2.55; C2–Se3 1.96, 2.32, 3.59; O5–H10 2.40, 1.18, 0.96


C=[N+]([O-])[O-].O=C=Cc1ccccc1 → O=NCO.[O-]C#Cc1ccccc1

21
reactant, positions in Å
C 1.6 1.5 1.6
C 0.9 1.3 2.7
O 0.3 1.2 3.6
C 1.2 1.1 0.2
C 2.1 1.3 -0.8
C 1.8 0.9 -2.1
C 0.5 0.3 -2.4
C -0.4 0.1 -1.3
C -0.0 0.5 -0.0
H 2.6 1.9 1.7
H 3.1 1.7 -0.6
H 2.4 1.1 -2.9
H 0.3 0.0 -3.4
H -1.3 -0.4 -1.5
H -0.8 0.3 0.7
C -2.0 -2.5 1.1
N -2.6 -1.6 0.4
O -2.9 -1.8 -0.8
O -2.8 -0.4 0.9
H -1.9 -3.5 0.7
H -1.8 -2.3 2.2

21
transition state, 62.8 kcal/mol above the reactant
C 1.0 0.0 1.1
C 2.0 0.5 1.8
O 2.9 1.0 2.4
C 0.7 0.5 -0.3
C -0.4 -0.1 -1.0
C -0.7 0.3 -2.3
C 0.1 1.3 -2.9
C 1.2 1.8 -2.3
C 1.5 1.5 -1.0
H 0.4 -0.7 1.5
H -1.0 -0.8 -0.4
H -1.5 -0.1 -2.8
H -0.2 1.6 -3.9
H 1.8 2.6 -2.8
H 2.3 1.9 -0.5
C -2.1 -1.4 2.5
N -1.0 -2.1 2.0
O -0.4 -3.0 2.6
O -1.9 -2.4 0.9
H -3.1 -1.9 2.6
H -2.0 -0.3 2.6

21
product, -16.0 kcal/mol relative to the reactant
C 0.8 0.2 0.5
C 1.7 0.6 1.3
O 2.4 0.9 2.2
C 0.3 0.6 -0.7
C -0.8 -0.0 -1.4
C -1.3 0.4 -2.6
C -0.9 1.6 -3.2
C 0.2 2.3 -2.6
C 0.7 1.8 -1.4
H 0.2 -1.4 1.0
H -1.2 -0.9 -0.9
H -2.2 -0.1 -3.0
H -1.3 1.9 -4.1
H 0.6 3.1 -3.1
H 1.6 2.3 -1.0
C -0.3 -2.0 2.8
N 0.6 -2.8 3.6
O 0.2 -3.0 4.7
O -0.2 -2.2 1.5
H -1.4 -2.2 3.2
H -0.1 -0.9 3.0

Changing bonds at start, saddle and product (Å; atoms numbered as listed): C1–H10 1.08, 1.10, 1.81; N17–O19 1.29, 1.40, 2.37; H10–O19 5.95, 2.86, 1.00; C16–O19 2.26, 1.86, 1.37


C#CC(O)(ON)C(=C)ON → C#C/C(O)=C(\C)ON.N=O

18
reactant, positions in Å
C 0.7 0.6 2.9
C 0.7 0.3 1.7
C 0.7 -0.1 0.3
O 2.0 0.3 -0.3
O 0.6 -1.5 0.2
N -0.6 -2.0 0.7
C -0.4 0.6 -0.5
C -1.2 1.6 -0.0
O -0.8 0.0 -1.7
N 0.4 -0.4 -2.4
H 0.7 0.8 3.9
H 1.8 0.1 -1.2
H -1.4 -1.5 0.3
H -0.6 -1.7 1.7
H -1.0 2.0 1.0
H -1.9 2.0 -0.7
H 0.4 -1.4 -2.4
H 0.2 -0.1 -3.4

18
transition state, 42.2 kcal/mol above the reactant
C 1.3 0.6 2.9
C 1.2 0.6 1.7
C 1.1 0.6 0.3
O 2.2 0.5 -0.4
O -0.1 -1.8 0.0
N -1.3 -1.7 0.4
C -0.2 0.7 -0.3
C -1.4 0.8 0.4
O -0.4 0.6 -1.7
N 0.6 -0.3 -2.3
H 1.5 0.7 3.9
H 2.0 0.3 -1.3
H -1.9 -1.8 -0.5
H -1.5 -0.6 0.8
H -1.3 1.2 1.4
H -2.3 1.0 -0.1
H 0.4 -1.2 -1.9
H 0.3 -0.2 -3.3

18
product, +15.5 kcal/mol relative to the reactant
C 1.2 2.3 2.7
C 1.1 1.6 1.8
C 1.0 0.7 0.6
O 2.2 0.3 0.1
O -0.2 -3.4 -1.9
N -1.2 -3.5 -1.1
C -0.2 0.4 0.1
C -1.5 0.7 0.7
O -0.4 -0.5 -0.9
N 0.7 -0.5 -1.9
H 1.3 3.0 3.6
H 2.0 -0.1 -0.7
H -1.3 -2.5 -0.7
H -2.1 -0.2 0.9
H -1.4 1.3 1.6
H -2.1 1.3 -0.0
H 0.7 -1.5 -2.2
H 0.4 0.1 -2.6

Bond lengths, start to saddle to product (Å; atoms in order): C3–O5 1.44, 2.70, 5.00; N6–H14 1.02, 1.19, 4.00; C8–H14 3.79, 1.46, 1.09